Calculated reactions, lowest barriers found (electronic energies, gas phase; reactants and products apart; from a machine-learned potential)

Reactions of CBC.CC(=O)O[SiH2]Cl
* BC.CC(=O)O[SiH](C)Cl, barrier 16 ± 1 kcal/mol   reaction energy -1 ± 1 kcal/mol
* CB(C)[SiH](Cl)OC(C)=O.[H][H], barrier 16 ± 1 kcal/mol   reaction energy 8 ± 1 kcal/mol
* CBOC(C)(C)O[SiH2]Cl, barrier 22 ± 1 kcal/mol   reaction energy -32 ± 1 kcal/mol
* CBO[SiH2]Cl.CC(C)=O, barrier 35 ± 1 kcal/mol   reaction energy -25 ± 1 kcal/mol


Reactions of C=C1BCCO1.FC1=CNCN1
* FC1(CC2=[BH-]CCO2)C=[NH+]CN1, barrier 17 ± 1 kcal/mol   reaction energy 6 ± 2 kcal/mol